Computed reactions and their energies (gas phase, no zero-point energy; machine-learned potential, ±3 kJ/mol)

Reactions of C[C@H]1[C@H]2PN2O[C@@]1(C)C(F)=S

| product | reaction energy (kJ/mol) |
|---|---|
| C[C@H]1[C@@H]2N3O[C@@]1(C)[C@](F)(S)P23 | -75 |
| C[C@@H]([C@@H]1N=P1)[C@@](C)(O)C(F)=S | -99 |